Calculated reaction path (electronic energies, gas phase; from a machine-learned potential, ±3 kJ/mol)

CC(=O)[N+]#C/C=C/N(C)C → C#CN(C)C.C#N.CC#[O+]

Reactant (Å):
C -0.20 -0.92 -0.05
C -0.91 0.28 -0.13
N -2.08 0.42 -0.71
C -2.74 1.72 -0.77
C -2.75 -0.72 -1.33
C 1.00 -0.95 0.58
N 2.00 -1.02 1.19
H -0.56 -1.85 -0.47
H -0.49 1.18 0.30
H -2.95 1.97 -1.81
H -2.11 2.48 -0.33
H -3.68 1.67 -0.22
H -2.19 -1.06 -2.19
H -3.74 -0.40 -1.65
H -2.86 -1.52 -0.61
C 4.16 0.13 1.50
C 3.48 -1.07 0.96
O 3.91 -2.04 0.44
H 5.23 0.04 1.32
H 3.97 0.20 2.57
H 3.77 1.02 1.03

Transition state (Å), 431 kJ/mol above it:
C -0.98 -1.91 0.24
C -1.49 -0.74 -0.16
N -2.60 -0.24 -0.62
C -2.83 1.20 -0.68
C -3.62 -1.13 -1.17
C 1.65 -0.28 0.60
N 2.81 -0.16 0.68
H -0.16 -2.47 -0.20
H -0.66 -0.10 0.22
H -2.95 1.51 -1.72
H -1.98 1.72 -0.25
H -3.73 1.44 -0.12
H -3.42 -1.32 -2.23
H -4.59 -0.66 -1.06
H -3.60 -2.07 -0.62
C 4.73 1.21 1.32
C 4.26 -0.06 0.72
O 4.89 -0.97 0.29
H 5.82 1.24 1.29
H 4.38 1.28 2.35
H 4.31 2.05 0.77

Product (Å), at 304 kJ/mol:
C -0.41 -1.89 -1.49
C -1.38 -1.18 -1.39
N -2.41 -0.34 -1.20
C -2.29 0.94 -1.90
C -3.75 -0.92 -1.26
C 1.22 -0.48 0.83
N 2.09 -0.10 1.48
H 0.36 -2.57 -1.77
H 0.44 -0.87 0.19
H -2.42 0.83 -2.98
H -1.30 1.35 -1.70
H -3.05 1.62 -1.52
H -4.06 -1.14 -2.29
H -4.45 -0.21 -0.83
H -3.77 -1.84 -0.68
C 4.10 1.49 2.89
C 4.42 0.24 2.27
O 4.85 -0.69 1.85
H 5.05 1.96 3.17
H 3.49 1.28 3.77
H 3.54 2.09 2.18

Changing bonds at start, saddle and product (Å; atoms numbered as listed): C1–C6 1.36, 3.11, 3.17; C2–H9 1.08, 1.12, 2.43; N7–C17 1.49, 1.46, 2.48; C6–H9 2.61, 2.35, 1.09


C=CC(C)C(=O)C=N → C[C@@H]1N=CC(=O)[C@H]1C

Reactant (Å):
C -1.33 0.87 -1.63
C -0.92 0.73 -0.37
C -0.20 -0.48 0.17
C -1.09 -1.22 1.16
C 1.09 -0.06 0.84
O 1.23 -0.06 2.05
C 2.25 0.40 -0.01
N 2.26 0.57 -1.27
H -1.14 0.10 -2.37
H -1.86 1.75 -1.95
H -1.12 1.52 0.35
H 0.05 -1.13 -0.67
H -1.37 -0.57 1.98
H -2.00 -1.56 0.66
H -0.57 -2.08 1.58
H 3.16 0.60 0.57
H 1.35 0.36 -1.66

Transition state (Å), 289 kJ/mol above it:
C -0.89 0.56 -1.92
C -0.50 0.61 -0.57
C -0.16 -0.58 0.26
C -1.25 -0.83 1.30
C 1.21 -0.43 0.93
O 1.52 -0.97 1.95
C 2.13 0.45 0.10
N 1.64 1.15 -0.82
H -0.87 -0.38 -2.45
H -1.38 1.41 -2.37
H -0.66 1.53 -0.03
H -0.07 -1.45 -0.40
H -1.38 0.05 1.93
H -2.20 -1.07 0.83
H -0.95 -1.66 1.94
H 3.19 0.41 0.37
H 0.39 0.92 -1.61

Product (Å), at -91 kJ/mol:
C -0.40 0.42 -2.03
C 0.03 0.65 -0.59
C -0.21 -0.54 0.34
C -1.39 -0.43 1.28
C 1.12 -0.65 1.07
O 1.38 -1.32 2.05
C 2.05 0.27 0.35
N 1.47 0.98 -0.55
H 0.13 -0.43 -2.45
H -1.47 0.22 -2.07
H -0.48 1.54 -0.21
H -0.29 -1.45 -0.26
H -1.32 0.48 1.88
H -2.33 -0.40 0.73
H -1.41 -1.28 1.96
H 3.10 0.36 0.57
H -0.19 1.30 -2.64

Bond lengths, start to saddle to product (Å; atoms in order): N8–H17 1.02, 1.49, 2.69; C1–H17 2.72, 1.37, 1.09; C2–N8 3.31, 2.21, 1.48


C/N=C1\SCOC1SC → CSC1OCN(C)C1=S ([1,3] shift of a group)

Reactant (Å):
C 1.51 -0.37 2.19
N 1.23 -0.35 0.77
C 0.05 -0.57 0.38
S -1.38 -0.99 1.35
C -2.36 -1.11 -0.19
O -1.46 -1.36 -1.24
C -0.34 -0.54 -1.09
S -0.75 1.16 -1.63
C 0.89 1.90 -1.52
H 1.63 0.66 2.54
H 2.45 -0.89 2.35
H 0.73 -0.85 2.78
H -2.90 -0.18 -0.34
H -3.05 -1.95 -0.12
H 0.47 -0.94 -1.71
H 1.57 1.43 -2.23
H 1.29 1.82 -0.52
H 0.76 2.95 -1.79

Transition state (Å), 274 kJ/mol above it:
C 0.55 0.21 2.37
N 0.18 0.32 0.97
C 0.15 -0.81 0.32
S 0.37 -2.41 0.84
C -2.47 -0.32 -0.21
O -1.86 -0.88 -1.13
C -0.31 -0.70 -1.11
S -0.16 0.87 -2.01
C 1.60 1.14 -1.75
H 0.63 1.21 2.80
H 1.50 -0.32 2.48
H -0.19 -0.37 2.92
H -1.91 0.24 0.54
H -3.55 -0.44 -0.22
H -0.01 -1.56 -1.70
H 2.18 0.32 -2.16
H 1.79 1.27 -0.69
H 1.84 2.05 -2.30

Product (Å), at -34 kJ/mol:
C 0.23 -0.57 2.17
N -0.29 -0.52 0.83
C 0.21 -1.17 -0.23
S 1.47 -2.21 -0.27
C -1.42 0.32 0.48
O -1.73 -0.01 -0.84
C -0.62 -0.70 -1.42
S 0.33 0.27 -2.60
C 1.22 1.38 -1.49
H 0.32 0.44 2.56
H 1.21 -1.04 2.13
H -0.43 -1.15 2.81
H -1.15 1.38 0.58
H -2.28 0.10 1.12
H -0.99 -1.55 -1.99
H 1.83 0.82 -0.79
H 0.54 2.06 -0.97
H 1.88 1.97 -2.13

Changing bonds at start, saddle and product (Å; atoms numbered as listed): S4–C5 1.83, 3.68, 3.92; N2–C5 3.80, 2.98, 1.45